Hydrogen shift, calculated (gas phase, electronic energies; closed-shell steps only)

(reaction energy, barrier; kcal/mol)
CC1OC=C(C#N)O1 → CC1=[O+][C-](C#N)CO1: 36.9 ± 0.6, 68.9 ± 0.6
ClC1=N[C@H]2C=CNC[C@H]2O1 → ClC1=NC2C=C[NH2+]C[C-]2O1: 75.5 ± 0.7, 78.0 ± 0.7
S=C1N=CCC=C1C(Br)CBr → [S-]C1=C(C(Br)CBr)CCC#[N+]1: 56.3 ± 2.2, 99.5 ± 2.2
C1COC2CCCN2C1 → [CH-]1CC2OCCC[NH+]2C1: 75.1 ± 0.6, 84.6 ± 0.6
C[C@]1(CO)C[C@H](N=O)O1 → C[C@]1(CO)[CH-][C@H](N=O)[OH+]1: 81.5 ± 0.6, 99.0 ± 0.7
P/C=C\c1ccncc1 → P=C/C=C1\C=CN=CC1: 23.4 ± 0.6, 58.1 ± 2.1
CC[C@H](F)[C@@]1(C)CCO1 → CC[C@H](F)[C@@]1(C)[CH-]C[OH+]1: 88.5 ± 0.6, 94.1 ± 0.6
C=C1C=C(N)NC1 → C=C1[CH-][NH+]=C(N)C1: 37.5 ± 0.5, 70.5 ± 0.5
C[C@H]1N[C@@H]2O[C@](N)([C@H]1O)[C@H]2F → C[C@H]1[NH2+][C@@H]2O[C@@](N)([C-]2F)[C@H]1O: 62.6 ± 0.8, 68.6 ± 0.8
N#Cc1ccc(CC#[NH+])cc1 → N#CC1=CC/C(=C\C#[NH+])C=C1: 18.2 ± 0.8, 73.9 ± 0.8
CN1NCC2C=C21 → C[N+]1=NCC2C[C-]21: -11.3 ± 0.5, 47.2 ± 0.6
CO[C@H]1CN[C@@H](S)C1 → CO[C@@H]1[CH-][C@H](S)[NH2+]C1: 60.6 ± 0.6, 72.0 ± 0.6